CC(=O)NC=O with 6 partners: lowest calculated barriers found (gas phase, no zero-point energy; reactants and products apart; ±0.7 kcal/mol)

| partner | products | barrier (kcal/mol) | reaction energy (kcal/mol) |
|---|---|---|---|
| nitrone | CC(=O)NC1OCN(C)O1 | 14.4 | -10.5 |
| hydrazine | CC(=O)/N=C/O.NN | 16.1 | 13.9 |
| formic acid | CC(=O)NC(O)OC=O | 17.8 | -2.8 |
| 1-methoxybutadiene | CO[C@@H]1C=CC[C@H](NC(C)=O)O1 | 31.1 | -15.8 |
| dimethylamine | CN(C)C(C)(O)NC=O | 35.0 | -3.1 |
| methyl vinyl ether | COC(C)O/C(C)=N\C=O | 40.9 | 0.4 |